Lowest calculated barriers found (electronic energies, gas phase; reactants and products apart; from a machine-learned potential, ±0.6 kcal/mol)

reaction, reaction energy, barrier (kcal/mol)
C=CNCON.NOC1=NCC1>>NOC/N=C/CC1(ON)CCN1  -17  25
C[C@@H]1C(S)=C1[C@@H](C)F>>C/C=C1/C(=S)C1C.F  6  38
C[C@@H]1C(S)=C1[C@@H](C)F>>C/C=C(/C=S)C(C)F  -33  49
C[C@@H]1C(S)=C1[C@@H](C)F>>CCC(=C=S)C(C)F  -28  51
C[C@@H]1C(S)=C1[C@@H](C)F>>C/C(F)=C1/C(=S)C1C.[H][H]  27  55
C[C@@H]1C(S)=C1[C@@H](C)F>>C=CC1=C(S)C1C.F  11  57
C[C@@H]1C(S)=C1[C@@H](C)F>>C.CC1C(=S)/C1=C/F  17  74
C[C@@H]1C(S)=C1[C@@H](C)F>>C.CC(F)C1=CC1=S  10  74
CC1=NC[C@@H](F)[Si@@H]1C>>CC1=NC[C@H](C)[Si@H]1F  -46  44
CC1=NC[C@@H](F)[Si@@H]1C>>CC1=NC=C[SiH]1C.F  5  58
CC1=NC[C@@H](F)[Si@@H]1C>>C=C1NC[C@@H](F)[Si@@H]1C  5  68
CC1=NC[C@@H](F)[Si@@H]1C>>CC1=NCC=[Si]1C.F  25  71